Computed reactions and barriers (electronic energies, gas phase; products apart; closed-shell steps only; ±2 kJ/mol)

reactant: C[C@@H](O)[C@H](C)[C@H:3](C=[O:4])[NH:2][CH3:1]
product: C[C@@H](O)[C@H](C)/[CH:3]=C/[OH:4].[CH2:1]=[NH:2]
bonds: broken C1–H5, N2–C3; formed O4–H5
barrier: 246 kJ/mol
reaction energy: 110 kJ/mol

reactant: CN[C@@H:1]([CH:2]=O)[C@@H:3](C)[C@@H](C)O
product: CN/[CH:1]=[C:3](\C)C(C)O.O=[CH2:2]
bonds: broken C1–C2, C3–H4; formed C2–H4
barrier: 285 kJ/mol
reaction energy: 116 kJ/mol

reactant: CN[C@@H](C=O)[C@@H](C)[C@@H:1]([CH3:2])[OH:3]
product: CN[C@@H](C=O)[C@@H](C)[CH:1]=[O:3].[CH4:2]
bonds: broken C1–C2, O3–H4; formed C2–H4
barrier: 383 kJ/mol
reaction energy: 55 kJ/mol


reactant: C[C:5]1(N)[N:3]([O:2][CH3:1])[S:4]1
product: C/[C:5](N)=[N:3]\[SH:4].[CH2:1]=[O:2]
bonds: broken C1–H6, O2–N3, S4–C5; formed S4–H6
barrier: 97 kJ/mol
reaction energy: -121 kJ/mol


reactant: C[C:1]1(C)N[C:2]1(C)CF
product: C[C:1](C)=[NH+][C-:2](C)CF
bonds: broken C1–C2
barrier: 193 kJ/mol
reaction energy: 98 kJ/mol

reactant: CC1(CF)[C:1](C)([CH3:2])[NH:3]1
product: CC(CF)([C:1](C)=[CH2:2])[NH2:3]
bonds: broken C1–N3, C2–H4; formed N3–H4
barrier: 287 kJ/mol
reaction energy: -32 kJ/mol

reactant: CC1(C)[NH:1][C:2]1(CF)[CH3:3]
product: CC(C)([NH2:1])[C:2](CF)=[CH2:3]
bonds: broken N1–C2, C3–H4; formed N1–H4
barrier: 293 kJ/mol
reaction energy: -27 kJ/mol

reactant: CC1(C)[NH:1][C:2]1(C)[CH2:3]F
product: CC(C)([NH2:1])/[C:2](C)=[CH:3]/F
bonds: broken N1–C2, C3–H4; formed N1–H4
barrier: 298 kJ/mol
reaction energy: -37 kJ/mol

reactant: C[C:1]1(C)[NH:2][C:3]1(C)CF
product: C[C:1](C)=[N:2][CH:3](C)CF
bonds: broken C1–C3, N2–H4; formed C3–H4
barrier: 303 kJ/mol
reaction energy: -50 kJ/mol

reactant: CC1(C)[NH:1][C:2]1(C)[CH2:3]F
product: CC1(C)[NH:1][C@@H:3](F)[C@H:2]1C
bonds: broken N1–C2, C3–H4; formed N1–C3, C2–H4
barrier: 432 kJ/mol
reaction energy: -42 kJ/mol